Loss of hydrogen chloride: 6 computed examples (gas phase, electronic energies; closed-shell steps only; from a machine-learned potential, ±3 kJ/mol)

(barrier; kJ/mol)
- C[Si](C)(Cl)Cc1ccncc1 → C=[Si](C)Cc1ccncc1.Cl: 339
- CC(F)(Cl)CN=C=O → C/C(F)=C\N=C=O.Cl: 244
- C/C(=C/CCl)CCl → C=CC(=C)CCl.Cl: 235
- C#C[C@](N)([SiH2]C)[C@](C)(Cl)C=O → C#CC(=N)C(C)(C=O)[SiH2]C.Cl: 145
- N/N=C1/NC(Cl)C(=O)O1 → Cl.N/N=C1/N=CC(=O)O1: 148
- CC(C)[C@](C)(Cl)[C@@](C)(Cl)ON → C=C(ON)C(C)(Cl)C(C)C.Cl: 138